Calculated reactions, lowest barriers found (electronic energies, gas phase; reactants and products apart; machine-learned potential)

Reactant: FSC1=CC1Br.N/C(S)=N/O
Product: NC(=S)N(O)[C@@H]1[C@@H](Br)[C@H]1SF
Barrier: 22.2 ± 0.8 kcal/mol
Reaction energy: -42.1 ± 0.8 kcal/mol

Reactant: FSC1=CC1Br.N/C(S)=N/O
Product: N=C(S)N(O)[C@@H]1[C@@H](Br)[C@H]1SF
Barrier: 25.3 ± 0.8 kcal/mol
Reaction energy: -28.9 ± 0.8 kcal/mol

* * *

Reactant: C=CC(C)(C)C(C)(C)Cl
Product: C=CC(C)(C)C(=C)C.Cl
Barrier: 47.1 ± 0.6 kcal/mol
Reaction energy: 19.4 ± 0.6 kcal/mol

Reactant: C=CC(C)(C)C(C)(C)Cl
Product: C=C(C)Cl.CC=C(C)C
Barrier: 61.2 ± 0.7 kcal/mol
Reaction energy: 20.9 ± 0.6 kcal/mol

Reactant: C=CC(C)(C)C(C)(C)Cl
Product: C[C@@H]1C[C@@]1(C)C(C)(C)Cl
Barrier: 83.0 ± 2.1 kcal/mol
Reaction energy: 3.7 ± 0.6 kcal/mol

* * *

Reactant: C=NC/C(C)=C\OCC
Product: C#N.C=C(C)COCC
Barrier: 48.2 ± 0.7 kcal/mol
Reaction energy: 3.1 ± 0.6 kcal/mol

Reactant: C=NC/C(C)=C\OCC
Product: C=C1CNCC1OCC
Barrier: 64.4 ± 2.1 kcal/mol
Reaction energy: -8.2 ± 0.6 kcal/mol

Reactant: C=NC/C(C)=C\OCC
Product: CCO/C=C1/CCNC1
Barrier: 97.0 ± 0.6 kcal/mol
Reaction energy: -10.5 ± 0.6 kcal/mol

Reactant: C=NC/C(C)=C\OCC
Product: C=NC[C@@H](C)[C@@H]1CCO1
Barrier: 97.2 ± 0.6 kcal/mol
Reaction energy: 2.5 ± 0.6 kcal/mol

Reactant: C=NC/C(C)=C\OCC
Product: CCO[C@@H]1C=NC[C@@H]1C
Barrier: 98.0 ± 0.6 kcal/mol
Reaction energy: -19.3 ± 0.6 kcal/mol

* * *

Reactant: CC1=NNN1Cl
Product: C/C(N=N)=N\Cl
Barrier: 16.3 ± 0.4 kcal/mol
Reaction energy: -21.9 ± 0.4 kcal/mol

Reactant: CC1=NNN1Cl
Product: CC#N.N=NCl
Barrier: 41.2 ± 2.0 kcal/mol
Reaction energy: -28.6 ± 0.4 kcal/mol

Reactant: CC1=NNN1Cl
Product: CC1=N[NH+](Cl)[N-]1
Barrier: 49.0 ± 2.0 kcal/mol
Reaction energy: 20.9 ± 0.4 kcal/mol

Reactant: CC1=NNN1Cl
Product: CC1=[N+](Cl)[N-]N1
Barrier: 50.7 ± 0.4 kcal/mol
Reaction energy: 24.1 ± 0.5 kcal/mol